Calculated relative energies of isomers, kJ/mol (electronic energies, gas phase; best shapes found; machine-learned potential)

isomer,energy
C[C@@]1(F)N=N[C@@H]1F,0
C/C(F)=C\N=N\F,66 ± 2
C/C(F)=C/N=N/F,73 ± 2
CC1(F)C=NN1F,160 ± 2

isomer,energy
Cl/C=C1/CCN=CO1,0
ClC[C@@]12CC=N[C@@H]1O2,46 ± 2
[C-]#[N+]CC/C(O)=C/Cl,53 ± 2
C=N[C@@H]1OC(=C)[C@H]1Cl,108 ± 2
O/C=N\CC=C=CCl,117 ± 2

isomer,energy
CC(=O)C(C)C1CC1,0
C=C(C(C)O)C1CC1,62 ± 1
C[C@@]1(O)C[C@@H]1C1CC1,94 ± 1

isomer,energy
C=C1S/C1=C(\N)C#CBr,0
N/C(C#CBr)=C1/CC1=S,23 ± 3
NC1(C#CBr)SC2=C1C2,239 ± 3

isomer,energy
C=C/C(Cl)=C(N)\C(C)=N\CC,0
C=C/C(Cl)=C(/N)C(=C)NCC,13 ± 3
C=C=C(Cl)/C(N)=C(/C)NCC,106 ± 3

isomer,energy
C=C=C=C(C=C)OC,0
C=C=C1CC=C1OC,8 ± 1
C=C=C1CCC12CO2,24 ± 1
C=CC1=C(OC)C=C1,79 ± 1

isomer,energy
C=C(CF)C1=C(O)OCO1,0
O=C1CC(CF)=C1OCO,5 ± 3
C=C(CF)C(=C=O)OCO,41 ± 3
C=C1[C@@H](F)[C@@]1(C=O)OCO,116 ± 3

isomer,energy
CC(=N)C(C)C=O,0
C=C(N)C(C)C=O,14 ± 2
CC1=N[C@@H](O)[C@@H]1C,55 ± 2
C=C1N[C@@H](O)[C@@H]1C,63 ± 2

isomer,energy
C=C1CC(C)C(=C)C1=O,0
C=C1C(=O)[C@]2(C)C[C@H]1C2,46 ± 2
CC(=C=O)C1C=C(C)C1,125 ± 2

isomer,energy
O=C1N=CCC1F,0
O=C=NC/C=C/F,20 ± 2
OC1=NC=CC1F,34 ± 2
OC1=C(F)CC=N1,52 ± 2
O=C(F)C1CC=N1,60 ± 2
[C-]#[N+]C(=O)C(C)F,84 ± 2
C=C/N=C1/OC1F,194 ± 2